Easiest reactions found, calculated (gas phase, no zero-point energy; reactants and products apart; closed-shell steps only; machine-learned potential)

reaction, reaction energy, barrier (kcal/mol)
C[C@H](F)[C@@H](N)F.N=C=C1NS1 >> C[C@H](F)[C@H](F)N[C@]1([C]N)NS1  -9.8 ± 0.8  29.2 ± 0.8
C[C@H](F)[C@@H](N)F.N=C=C1NS1 >> C[C@H](F)[C@H](F)N/C(N)=C1\NS1  -33.9 ± 0.8  46.4 ± 0.8
CCC1=NCO/C1=C/CO >> C=N[C@]1(CC)C(=O)[C@H]1CO  36.9 ± 0.7  56.5 ± 0.7
CCC1=NCO/C1=C/CO >> CCC1=NCOC12CCO2  3.8 ± 0.7  68.6 ± 2.1
COC(O)(C=N)CN(C)C >> C=O.CN(C)C/C(O)=C\N  20.3 ± 0.7  51.5 ± 0.7
COC(O)(C=N)CN(C)C >> CN(C)CC(=O)C=N.CO  15.8 ± 0.7  52.6 ± 0.7
COC(O)(C=N)CN(C)C >> C=O.CN(C)C/C(O)=C/N  15.5 ± 0.7  53.2 ± 0.7
COC(O)(C=N)CN(C)C >> CO/C(C=N)=C/N(C)C.O  22.0 ± 0.7  74.9 ± 0.7
COC(O)(C=N)CN(C)C >> CN(C)C.COC(=O)C=N  2.5 ± 0.7  88.0 ± 0.7
CCCC1(C)NO1 >> CCCNC(C)=O  -61.1 ± 0.5  39.5 ± 2.1
CCCC1(C)NO1 >> CC/C=C(\C)NO  -1.7 ± 0.5  63.6 ± 0.5
CCCC1(C)NO1 >> CC/C=C(/C)ON  2.6 ± 0.5  76.2 ± 0.5
CC=C=C(C)Cl.O=C1SN2NC12 >> C=C(Cl)/C(=C/C)[C@]1(O)SN2N[C@H]21  -17.1 ± 0.8  38.2 ± 0.8
CC=C=C(C)Cl.O=C1SN2NC12 >> CC#C[C@](C)(Cl)[C@@]1(O)SN2N[C@@H]21  -9.7 ± 0.8  42.1 ± 0.8
CC(C)[C@H]1C[C@@H]1SN >> CC(C)/C=C/CSN  -5.4 ± 0.6  68.2 ± 2.1
C#CCCCl.CC1=C(C)N2PCN12 >> C=C(CCCl)C1(C)C(=C)N2CPN21  -32.2 ± 0.9  35.4 ± 0.9
[C-]#[N+]C(N)=C=C=O >> [C-]#[N+]C(=N)C=C=O  -10.1 ± 0.5  43.9 ± 0.5
[C-]#[N+]C(N)=C=C=O >> C#N.N=C=C=C=O  -0.3 ± 0.5  88.1 ± 0.5
C/C(N)=C(\C)C1CN1 >> CC(=N)/C(C)=C\CN  -13.6 ± 0.6  26.5 ± 0.6
C/C(N)=C(\C)C1CN1 >> C/C(N)=C(\C)CC=N  -17.6 ± 0.6  52.9 ± 2.1
C=C1C[C@H](F)[C@@H]1S >> C[C@@]12C[C@H](F)[C@@H]1S2  -4.6 ± 0.5  56.9 ± 0.5
C=C1C[C@H](F)[C@@H]1S >> FC1C=C(CS)C1  1.1 ± 0.5  62.6 ± 2.1
C=C1C[C@H](F)[C@@H]1S >> C=C1C=CC1S.F  15.0 ± 0.5  65.1 ± 0.5
C=C1C[C@H](F)[C@@H]1S >> C=C(F)C/C=C/S  -6.0 ± 0.5  93.8 ± 2.1
CCC1(C)[C@H]2C(=O)[C@@H]21 >> CC/C(C)=C\C=C=O  -24.0 ± 0.3  39.7 ± 0.3
CCC1(C)[C@H]2C(=O)[C@@H]21 >> CC[C@]1(C)C2=C(O)[C@@H]21  37.0 ± 0.3  86.7 ± 0.3
CCC1(C)[C@H]2C(=O)[C@@H]21 >> CC[C@@]1(C)C2=C(O)[C@@H]21  37.0 ± 0.3  86.8 ± 0.3
CC/C=N/CN.CONC(N)O >> CC[C@H](NCN)N[C@@H](O)NOC  -10.3 ± 0.8  46.9 ± 0.8